[R]C1=CC(=O)OC1=O with phosphaethene (addition): computed barriers against R (gas phase, no zero-point energy; relative to separate molecules; lowest routes found; from a machine-learned potential, ±3 kJ/mol)

R = aminomethyl: C=P.NCC1=CC(=O)OC1=O → C=POC1OC(=O)C=C1CN

R,barrier / kJ/mol,reaction energy / kJ/mol
methyl,191,-73
cyclopropyl,191,-71
ethyl,193,-70
aminomethyl,209,-70
tert-butyl,213,-67